Calculated barriers (gas phase, no zero-point energy; machine-learned potential)

CC[C@@H]1[C@H:1]2C=C[C@@H:2]12 → CCC1[CH:1]=CC=[CH:2]1 (ring opening): broken C1–C2; Ea = 28.9 ± 2.2 kcal/mol

CC[C@@H:2]1[C@@H:1]2[C@H:3]1C=[CH:4]2 → CC/[CH:2]=[C:1]1\[CH:3]=C[CH2:4]1 (rearrangement): broken C1–H5, C2–C3; formed C4–H5; Ea = 62.9 ± 2.0 kcal/mol

CC[C@@H:2]1[C@@H:1]2[C@H:3]1C=[CH:4]2 → CC[C:2]1=[CH:1][CH2:4]C=[CH:3]1 (rearrangement): broken C1–C3, C2–H5; formed C4–H5; Ea = 71.2 ± 0.3 kcal/mol

C[CH2:3][C@H:2]1[C@@H]2C=C[C@@H:1]21 → C/[CH:3]=[CH:2]\C1C=C[CH2:1]1 (rearrangement): broken C1–C2, C3–H4; formed C1–H4; Ea = 76.8 ± 0.3 kcal/mol

CC([C@H:2]1[C@@H]2[C@H:1]1C=[CH:3]2)=[CH2:4] → CC1=[CH:2][C@@H]2[CH:1]=C[C@@H:3]2[CH2:4]1 ([3,3] sigmatropic shift): broken C1–C2; formed C3–C4; Ea = 22.9 ± 0.4 kcal/mol

O[C@H]1[C@H:1]2C=C[C@@H:2]12 → OC1[CH:1]=CC=[CH:2]1 (ring opening): broken C1–C2; Ea = 25.2 ± 2.1 kcal/mol

C1=[CH:3][C@@H]2[C@H:1]1[C@@H:2]2[OH:4] → C1=[CH:1]C([CH:2]=[O:4])[CH2:3]1 (rearrangement): broken C1–C2, O4–H5; formed C3–H5; Ea = 32.5 ± 0.2 kcal/mol

O[C@H:2]1[C@@H:1]2[C@H:3]1C=[CH:4]2 → O/[CH:2]=[C:1]1/[CH:3]=C[CH2:4]1 (rearrangement): broken C1–H5, C2–C3; formed C4–H5; Ea = 55.9 ± 0.3 kcal/mol

Cl[C@H]1[C@H:1]2C=C[C@@H:2]12 → ClC1[CH:1]=CC=[CH:2]1 (ring opening): broken C1–C2; Ea = 23.3 ± 2.1 kcal/mol

Cl[C@H:1]1[C@H:2]2C=[CH:3][C@@H:4]12 → Cl/[CH:1]=[C:4]1/[CH:2]=C[CH2:3]1 (rearrangement): broken C1–C2, C4–H5; formed C3–H5; Ea = 57.8 ± 2.0 kcal/mol

NC[C@H]1[C@@H:1]2C=C[C@H:2]12 → NCC1[CH:1]=CC=[CH:2]1 (ring opening): broken C1–C2; Ea = 29.5 ± 2.2 kcal/mol

NC[C@H:2]1[C@@H:1]2C=[CH:4][C@@H:3]21 → NC/[CH:2]=[C:3]1\[CH:1]=C[CH2:4]1 (rearrangement): broken C1–C2, C3–H5; formed C4–H5; Ea = 63.7 ± 2.1 kcal/mol

NC[C@H:2]1[C@H:1]2[C@@H:3]1C=[CH:4]2 → NC[C:2]1=[CH:1][CH2:4]C=[CH:3]1 (rearrangement): broken C1–C3, C2–H5; formed C4–H5; Ea = 71.7 ± 0.5 kcal/mol

C1=[CH:3][C@@H]2[C@H:1]1[C@@H:2]2C=[CH2:4] → C1=[CH:1][C@@H]2[CH:2]=C[CH2:4][C@H:3]12 ([3,3] sigmatropic shift): broken C1–C2; formed C3–C4; Ea = 22.6 ± 0.3 kcal/mol

CN(C)[C@@H]1[C@@H:1]2C=C[C@H:2]12 → CN(C)C1[CH:1]=CC=[CH:2]1 (ring opening): broken C1–C2; Ea = 24.2 ± 2.2 kcal/mol

CN(C)[C@@H:2]1[C@H:1]2[C@@H:3]1C=[CH:4]2 → CN(C)/[CH:2]=[C:1]1/[CH:3]=C[CH2:4]1 (rearrangement): broken C1–H5, C2–C3; formed C4–H5; Ea = 48.1 ± 0.6 kcal/mol

CC(=O)[CH2:4][C@@H:2]1[C@H]2[C@@H:1]1C=[CH:3]2 → CC(=O)/[CH:4]=[CH:2]/C1[CH:1]=C[CH2:3]1 (rearrangement): broken C1–C2, C4–H5; formed C3–H5; Ea = 44.7 ± 0.4 kcal/mol

CC([CH2:3][C@H]1[C@@H]2[C@H]1[CH:2]=[CH:1]2)=[O:4] → CC1=[CH:3][C@H]2[C@@H]3[C@H]2[C@@H:2]([CH2:1]3)[O:4]1 (rearrangement): broken C3–H5; formed C1–H5, C2–O4; Ea = 45.5 ± 0.4 kcal/mol

CC(=O)C[C@@H:2]1[C@H:1]2[C@@H:3]1C=[CH:4]2 → CC(=O)C/[CH:2]=[C:1]1/[CH:3]=C[CH2:4]1 (rearrangement): broken C1–H5, C2–C3; formed C4–H5; Ea = 59.3 ± 2.0 kcal/mol